Lowest calculated barriers found (gas phase, no zero-point energy; reactants and products apart; closed-shell steps only; from a machine-learned potential)

product, barrier, reaction energy (kJ/mol)

**CCCC1=CCCC(N)C1=O**
NC1CCCC2(CCC2)C1=O	289 ± 9	+35 ± 3
CCC[C@]12CCC[C@H](N1)C2=O	313 ± 9	+76 ± 3
C[C@H]1C[C@@]12CCC[C@@H](N)C2=O	325 ± 9	+39 ± 3
CC/C=C(/CCC)C(=O)C=N	461 ± 3	+107 ± 3

**C=C(C)CN(C)N**
C=C(C)C.CN=N	215 ± 3	+48 ± 2
C=C(C)C.C=NN	225 ± 2	+39 ± 2

**ClC1=NSCC1.SPC1=CC1**
S/P=C1/C[C@H]1[C@@]1(Cl)CCSN1	111 ± 3	-150 ± 3  (addition)
SPC1(N2SCC=C2Cl)CC1	126 ± 3	-131 ± 3  (addition)
S/P=C1/C[C@H]1N1SCC[C@@H]1Cl	134 ± 9	-125 ± 3  (addition)
SP[C@H]1C[C@@H]1N1SCC=C1Cl	135 ± 3	-126 ± 3  (addition)
ClC1(SPC2=CC2)CCSN1	148 ± 3	-40 ± 3  (addition)